Calculated reactions (electronic energies, gas phase; relative to separate molecules; closed-shell steps only; from a machine-learned potential)

{
  "reactant": "CN1CCC(CO)N1C",
  "reactions_kcal_mol": [
    {
      "product": "C=NC(CO)CCNC",
      "barrier": 67,
      "error": 1
    },
    {
      "product": "C=C1CCN(C)N1C.O",
      "barrier": 77,
      "error": 1,
      "type": "loss of water"
    },
    {
      "product": "C=NCCC(CO)NC",
      "barrier": 81,
      "error": 1
    },
    {
      "product": "C=O.CN1CCCN1C",
      "barrier": 94,
      "error": 1,
      "type": "loss of formaldehyde"
    },
    {
      "product": "CN1CCCC(O)N1C",
      "barrier": 98,
      "error": 1
    }
  ]
}
{
  "reactant": "C[C@]1(CCN)C[C@@H](N)C1",
  "reactions_kcal_mol": [
    {
      "product": "C=C[C@]1(C)C[C@H](N)C1.N",
      "barrier": 73,
      "error": 1,
      "type": "loss of ammonia"
    },
    {
      "product": "CC(C)(CC=N)CCN",
      "barrier": 89,
      "error": 1
    }
  ]
}
{
  "reactant": "C=C=C/C(C)=C/CCl",
  "reactions_kcal_mol": [
    {
      "product": "C=C=CC(=C)C=C.Cl",
      "barrier": 42,
      "error": 1,
      "type": "loss of hydrogen chloride"
    },
    {
      "product": "C=C/C(C)=C\\C(=C)Cl",
      "barrier": 49,
      "error": 1,
      "type": "[1,5] shift of a group"
    },
    {
      "product": "C#C/C=C(\\C)CCCl",
      "barrier": 81,
      "error": 1,
      "type": "[1,5] hydrogen shift"
    }
  ]
}
{
  "reactant": "C=C=N[C@@H]1C=N[C@H]1C",
  "reactions_kcal_mol": [
    {
      "product": "C=C=N/C=C/N=C/C",
      "barrier": 27,
      "error": 1,
      "type": "ring opening"
    },
    {
      "product": "CC#N.CC1=NC=C1",
      "barrier": 53,
      "error": 1
    },
    {
      "product": "C=C[N-]C1C=[N+]=C1C",
      "barrier": 56,
      "error": 1,
      "type": "[1,4] hydrogen shift"
    }
  ]
}
{
  "reactant": "CC(C)(F)C(=C=O)C(N)=O",
  "reactions_kcal_mol": [
    {
      "product": "C=C(C)C(=C=O)C(N)=O.F",
      "barrier": 46,
      "error": 1,
      "type": "loss of hydrogen fluoride"
    },
    {
      "product": "CC(C)(F)C(=C=O)C(=N)O",
      "barrier": 46,
      "error": 1,
      "type": "[1,3] hydrogen shift"
    },
    {
      "product": "C=C(C)F.NC(=O)C#CO",
      "barrier": 77,
      "error": 1
    },
    {
      "product": "C=C(C)F.NC(=O)C=C=O",
      "barrier": 90,
      "error": 1
    }
  ]
}
{
  "reactant": "CC(=O)/C=C(\\C)OC(C)S",
  "reactions_kcal_mol": [
    {
      "product": "CC(=O)CC(C)=O.CC=S",
      "barrier": 35,
      "error": 1
    },
    {
      "product": "CC(=O)/C=C(\\C)O.CC=S",
      "barrier": 46,
      "error": 1
    },
    {
      "product": "C=CS.CC(=O)CC(C)=O",
      "barrier": 47,
      "error": 1
    },
    {
      "product": "C=C=CC(C)=O.CC(O)S",
      "barrier": 87,
      "error": 1
    }
  ]
}
{
  "reactant": "FC1=NNCO1.NC1C=N1",
  "reactions_kcal_mol": [
    {
      "product": "N[C@@H]1N[C@H]1[C@]1(F)N=NCO1",
      "barrier": 23,
      "error": 1,
      "type": "addition"
    },
    {
      "product": "NC1=CN1C1(F)NNCO1",
      "barrier": 36,
      "error": 1,
      "type": "addition"
    },
    {
      "product": "N=C[C@@H](N)[C@H]1NN=C(F)O1",
      "barrier": 45,
      "error": 1
    }
  ]
}
{
  "reactant": "C#CC#C.[CH2-][S+](C)C",
  "reactions_kcal_mol": [
    {
      "product": "C#C/[C-]=C\\C[S+](C)C",
      "barrier": 13,
      "error": 1,
      "type": "addition"
    },
    {
      "product": "[CH-]=C=C=CC[S+](C)C",
      "barrier": 13,
      "error": 1,
      "type": "addition"
    }
  ]
}
{
  "reactant": "CC/N=C(\\CN)OC(C)S",
  "reactions_kcal_mol": [
    {
      "product": "CC/[NH+]=C(\\CN)OC(C)[S-]",
      "barrier": 13,
      "error": 1,
      "type": "[1,5] hydrogen shift"
    },
    {
      "product": "CC/N=C(/O)CN.CC=S",
      "barrier": 48,
      "error": 1
    },
    {
      "product": "CCN[C@@]1(O[C@@H](C)S)CN1",
      "barrier": 77,
      "error": 1
    },
    {
      "product": "C.C=N/C(=C/N)OC(C)S",
      "barrier": 82,
      "error": 1,
      "type": "loss of methane"
    },
    {
      "product": "C.CC/N=C(\\CN)OC=S",
      "barrier": 93,
      "error": 2,
      "type": "loss of methane"
    }
  ]
}
{
  "reactant": "C=CCC(=C)C(P)OC",
  "reactions_kcal_mol": [
    {
      "product": "C=CC/C(C)=C\\P.C=O",
      "barrier": 47,
      "error": 1,
      "type": "loss of formaldehyde"
    },
    {
      "product": "C=CCC(=C)C=P.CO",
      "barrier": 52,
      "error": 1,
      "type": "loss of methanol"
    },
    {
      "product": "C=CC[C@@]1(C)P[C@@H]1OC",
      "barrier": 58,
      "error": 2
    },
    {
      "product": "C=C1C[C@@H](C)P[C@@H]1OC",
      "barrier": 69,
      "error": 1
    },
    {
      "product": "C#CC(P)OC.C=CC",
      "barrier": 72,
      "error": 1,
      "type": "loss of propene"
    },
    {
      "product": "C#C.C=C(C)C(P)OC",
      "barrier": 72,
      "error": 1,
      "type": "loss of acetylene"
    }
  ]
}
{
  "reactant": "C/C(N)=C/Cl.NC/C=C/[SiH3]",
  "reactions_kcal_mol": [
    {
      "product": "C=C(N)[C@@H](Cl)[C@H]([SiH3])CCN",
      "barrier": 36,
      "error": 1,
      "type": "addition"
    },
    {
      "product": "C=C(N)[C@@H](Cl)[C@@H]([SiH3])CCN",
      "barrier": 37,
      "error": 1,
      "type": "addition"
    },
    {
      "product": "CC(=N)[C@@H](Cl)[C@H](CN)C[SiH3]",
      "barrier": 37,
      "error": 1,
      "type": "addition"
    },
    {
      "product": "CC(=N)[C@@H](Cl)[C@H]([SiH3])CCN",
      "barrier": 39,
      "error": 1,
      "type": "addition"
    }
  ]
}
{
  "reactant": "NCCCC1=C(Cl)C1",
  "reactions_kcal_mol": [
    {
      "product": "Cl[C-]1CC12CCC[NH2+]2",
      "barrier": 30,
      "error": 1,
      "type": "ring closure (ring of 5)"
    }
  ]
}